Calculated reactions (electronic energies, gas phase; closed-shell steps only)

reaction, barrier (kJ/mol)
F[C@@]1(Cl)[C@H]2CO[C@@H]1C2>>C[C@@H]1CO[C][C@]1(F)Cl  285 ± 2
F[C@@]1(Cl)[C@H]2CO[C@@H]1C2>>OC[C@H]1C=C[C@]1(F)Cl  329 ± 2
F[C@@]1(Cl)[C@H]2CO[C@@H]1C2>>F[C@@H](Cl)[C@H]1C=[O+][CH-]C1  339 ± 9
F[C@@]1(Cl)[C@H]2CO[C@@H]1C2>>OCC1C/C1=C(/F)Cl  340 ± 2